[1,2] hydrogen shift, calculated (gas phase, no zero-point energy; closed-shell steps only; ±0.6 kcal/mol)

(barrier, reaction energy; kcal/mol)
CC#CC1=C[C]SC1C>>CC#Cc1c[c-][sH+]c1C  42  26
C[Si](C)(C)c1ccc([SiH3])o1>>C[Si](C)(C)C1=[O+]C([SiH2-])C=C1  70  42
N=NCC1CC1>>N=[NH+][CH-]C1CC1  61  14
C[C@]1(N=O)C(=O)[C@]2(F)CN21>>CC1(N=O)C(=O)C2(F)[CH-][NH+]21  62  43
C=CC1(C)OCN=C1C>>C=CC1(C)OC=[NH+][C-]1C  77  46
C[C@H]1[C@@H](O)OCN1O>>CC1C(O)OC[NH+]1[O-]  50  14
C/C(CN1CC1)=N/N>>C/C(C[NH+]1[CH-]C1)=N/N  70  47
N/C=C1\CC=NO1>>N/C=C1\C[C]NO1  74  35
C[C@H](O)[C@H](C)C1=CCON1>>C[C@H](O)[C@H](C)C1=CC[OH+][N-]1  53  41
C=C(C)C(F)C#CO>>C=C(C)/C(F)=C\[C]O  63  12